Computed barriers and reaction energies (gas phase, electronic energies; reactants and products apart; closed-shell steps only)

reactant: CC/[C:1](CNNC)=C(/N)[OH:2]
product: CC[CH:1](CNNC)C(N)=[O:2]
bonds: broken O2–H3; formed C1–H3
barrier: 46.8 ± 0.7 kcal/mol
reaction energy: -23.6 ± 0.7 kcal/mol

reactant: CC/C(C[NH:1][NH:2][CH3:3])=C(/N)O
product: CC/C(C[NH2:1])=C(/N)O.[NH:2]=[CH2:3]
bonds: broken N1–N2, C3–H4; formed N1–H4
barrier: 70.5 ± 0.7 kcal/mol
reaction energy: -4.4 ± 0.7 kcal/mol


reactant: C(=[O:3])[OH:4].C=CC[C:2]1=[CH:1]CC1
product: C=CC[C:2]1([O:3]C=[O:4])CC[CH2:1]1
bonds: broken O4–H5; formed C1–H5, C2–O3
barrier: 30.6 ± 0.4 kcal/mol
reaction energy: -20.6 ± 0.4 kcal/mol

reactant: C(=[O:3])[OH:4].C1=C(C[CH:1]=[CH2:2])CC1
product: C1=C(C[CH:1]([CH3:2])[O:3]C=[O:4])CC1
bonds: broken O4–H5; formed C1–O3, C2–H5
barrier: 32.8 ± 0.4 kcal/mol
reaction energy: -19.4 ± 0.4 kcal/mol

reactant: C(=[O:3])[OH:4].C=CC[C:2]1=[CH:1]CC1
product: C=CC[C@H:2]1CC[C@@H:1]1[O:3]C=[O:4]
bonds: broken O4–H5; formed C1–O3, C2–H5
barrier: 36.0 ± 0.4 kcal/mol
reaction energy: -20.4 ± 0.4 kcal/mol

reactant: C(=[O:3])[OH:4].C1=C(C[CH:1]=[CH2:2])CC1
product: C1=C(C[CH2:1][CH2:2][O:3]C=[O:4])CC1
bonds: broken O4–H5; formed C1–H5, C2–O3
barrier: 38.9 ± 0.4 kcal/mol
reaction energy: -16.2 ± 0.4 kcal/mol

reactant: C=CC[C:1]1=C[CH2:2]C1.O[CH:4]=[O:3]
product: C=CC[C:1]1([CH:4](O)[OH:3])C=[CH:2]C1
bonds: broken C2–H5; formed C1–C4, H5–O3
barrier: 43.2 ± 0.4 kcal/mol
reaction energy: -1.1 ± 0.4 kcal/mol


reactant: Fc1ccc(-c2cccn[c:1]2[CH2:2][OH:3])cc1
product: Fc1ccc(-c2cccn[cH:1]2)cc1.[CH2:2]=[O:3]
bonds: broken C1–C2, O3–H4; formed C1–H4
barrier: 108.0 ± 1.1 kcal/mol
reaction energy: 22.3 ± 1.1 kcal/mol